Computed reactions, easiest found (gas phase, electronic energies; products apart; machine-learned potential, ±3 kJ/mol)

From CCC(=C=NOC)SC

| product | reaction energy (kJ/mol) | barrier (kJ/mol) |
|---|---|---|
| C=O.CCC(C#N)SC | -188 | 61 |